Computed reactions, easiest found (electronic energies, gas phase; reactants and products apart)

reaction, barrier, reaction energy (kcal/mol)
SC1(S)OC1(Cl)Br>>Br.O=C(Cl)C(=S)S  7 ± 1  -21 ± 1
SC1(S)OC1(Cl)Br>>[O-]C(Cl)(Br)C(S)=[SH+]  8 ± 1  8 ± 1
SC1(S)OC1(Cl)Br>>O=C(S)C(S)(Cl)Br  45 ± 1  -26 ± 1
O=C1CN1S.OC1=NC(O)C1>>O=C1C[C@H](O)N1[C@@]1(O)CN1S  -2 ± 1  -36 ± 1
C=CC(=S)C(C)(C)C>>CC(C)(C)C1=CCS1  29 ± 1  0 ± 1
C=CC(=S)C(C)(C)C>>CC(C)(C)[C@]12C[C@H]1S2  55 ± 1  22 ± 1
C=CC(=S)C(C)(C)C>>C=C=C(S)C(C)(C)C  60 ± 1  15 ± 1
C=CC(=S)C(C)(C)C>>CC1CC(C)(C)C1=S  63 ± 2  -2 ± 1
C=CC(=S)C(C)(C)C>>C=C(C)C.CC=C=S  68 ± 1  26 ± 1
C=CC(=S)C(C)(C)C>>C=C(C)C.C=CC=S  72 ± 2  23 ± 1
C=CC(=S)C(C)(C)C>>CC1(C)CCCC1=S  87 ± 1  -19 ± 1
C=CC(=S)C(C)(C)C>>CC/C=C1/SC1(C)C  88 ± 1  4 ± 1
O=C1C=C[SiH2]N1>>OC1=N[SiH2]C=C1  50 ± 1  14 ± 1
O=C1C=C[SiH2]N1>>[O-]C1=CC[SiH]=[NH+]1  65 ± 1  46 ± 2
O=C1C=C[SiH2]N1>>OC1=C=C[SiH2]N1  72 ± 1  60 ± 1
O=C1C=C[SiH2]N1>>Oc1cc[siH][nH]1  91 ± 1  33 ± 1
O=C1C=C[SiH2]N1>>N=[SiH]/C=C\C=O  95 ± 1  53 ± 1
O=C1C=C[SiH2]N1>>C=C[SiH2]N=C=O  97 ± 1  3 ± 1